Calculated start, saddle point and product (gas phase, no zero-point energy; machine-learned potential, ±0.5 kcal/mol)

F[C@@H](Cl)[C@]1(Cl)CN1 → [CH2-]/[NH+]=C(/Cl)C(F)Cl (ring opening)

Start (Å)
F 0.757 -0.575 2.021
C 1.037 -0.498 0.695
Cl 0.868 -2.121 -0.006
C 0.108 0.499 0.043
Cl 0.525 2.117 0.587
C -1.290 0.167 -0.265
N -0.295 0.394 -1.332
H 2.077 -0.209 0.576
H -1.613 -0.846 -0.069
H -2.030 0.946 -0.173
H 0.020 -0.491 -1.716

Saddle point (Å), 43 kcal/mol above the start
F 0.463 -0.396 2.125
C 1.027 -0.390 0.876
Cl 0.967 -2.041 0.238
C 0.380 0.594 -0.042
Cl 1.030 2.203 0.130
C -1.455 -0.210 -0.421
N -0.394 0.311 -1.105
H 2.079 -0.144 1.010
H -1.797 -1.222 -0.591
H -2.005 0.461 0.215
H -0.130 0.219 -2.075

Product (Å), 21 kcal/mol from the start
F -0.146 -0.075 2.020
C 0.909 -0.071 1.147
Cl 1.316 -1.818 0.843
C 0.584 0.662 -0.076
Cl 1.906 1.397 -0.912
C -1.475 -0.523 -0.629
N -0.461 0.306 -0.849
H 1.780 0.347 1.637
H -2.242 -0.565 -1.380
H -1.538 -1.052 0.302
H -0.467 0.776 -1.744

Changing bonds at start, saddle and product (Å; atoms numbered as listed): C4–C6 1.47, 2.04, 2.44


C/C(S)=C(\Cl)C=S → CC(=S)/C(Cl)=C\S ([1,5] hydrogen shift)

Start (Å)
C -1.421 1.235 -0.414
C -0.553 0.034 -0.173
S -1.380 -1.457 -0.400
C 0.761 0.168 0.191
Cl 1.362 1.807 0.356
C 1.764 -0.813 0.467
S 1.687 -2.454 0.446
H -0.999 1.851 -1.206
H -1.473 1.847 0.484
H -2.425 0.929 -0.697
H -0.319 -2.264 -0.105
H 2.720 -0.371 0.731

Saddle point (Å), 3 kcal/mol above the start
C 1.592 -0.755 0.631
C 0.411 0.133 0.383
S 0.280 1.509 1.346
C -0.516 -0.208 -0.614
Cl -0.208 -1.680 -1.512
C -1.667 0.465 -1.005
S -2.304 1.893 -0.403
H 2.206 -0.349 1.430
H 1.258 -1.757 0.897
H 2.188 -0.848 -0.278
H -1.089 1.970 0.620
H -2.229 0.003 -1.808

Product (Å), 0 kcal/mol from the start
C 1.628 -0.809 0.617
C 0.473 0.135 0.434
S 0.387 1.470 1.401
C -0.499 -0.186 -0.585
Cl -0.204 -1.660 -1.494
C -1.630 0.470 -0.971
S -2.355 1.917 -0.423
H 2.274 -0.445 1.408
H 1.263 -1.807 0.862
H 2.190 -0.899 -0.313
H -1.410 2.175 0.524
H -2.194 0.013 -1.773

Bond lengths, start to saddle to product (Å; atoms in order): S3–H11 1.37, 1.62, 2.12; S7–H11 2.09, 1.59, 1.36